Calculated reaction path (electronic energies, gas phase; machine-learned potential, ±1.2 kcal/mol)

BrOC1=NCC1 → O=C1CCN1Br ([1,3] shift of a group)

Start (Å)
Br -0.963 -2.217 -2.322
O -1.180 -0.544 -1.578
C -0.336 -0.305 -0.568
N 0.579 -1.025 -0.040
C 0.866 0.107 0.912
C -0.250 0.949 0.245
H 1.875 0.494 0.792
H 0.683 -0.174 1.945
H -1.122 1.168 0.856
H 0.069 1.835 -0.297

Saddle point (Å), 19.9 kcal/mol above the start
Br -0.494 -2.579 -2.045
O -1.333 -0.347 -1.623
C -0.553 -0.142 -0.699
N 0.373 -0.901 -0.182
C 0.840 0.066 0.861
C -0.226 1.006 0.302
H 1.869 0.374 0.714
H 0.674 -0.295 1.871
H -1.068 1.216 0.955
H 0.137 1.890 -0.211

Product (Å), -30.7 kcal/mol from the start
Br 0.469 -2.578 -1.047
O -1.627 0.086 -1.680
C -0.790 0.059 -0.827
N 0.122 -0.889 -0.428
C 0.736 -0.111 0.652
C -0.258 1.007 0.269
H 1.785 0.114 0.478
H 0.592 -0.551 1.636
H -1.003 1.242 1.023
H 0.192 1.909 -0.131

Changing bonds at start, saddle and product (Å; atoms numbered as listed): Br1–O2 1.84, 2.42, 3.45; Br1–N4 3.00, 2.65, 1.83